Calculated reaction energies (electronic energies, gas phase; ±3 kJ/mol)

C[C@@H](Cl)[C@@H](N)O[NH:1][N:2]1O[S:3]1>>C[C@@H](Cl)[C@@H](N)O/[N:1]=[N:2]/O[SH:3]
broken N1-H4, N2-S3; formed S3-H4
ΔE -134 kJ/mol

C[C@@H](Cl)[C@@H](N)[O:1][NH:2][N:3]1O[S:4]1>>C[C@@H](Cl)[C@@H](N)[O:1][S:4]O[N:3]=[NH:2]
broken O1-N2, N3-S4; formed O1-S4
ΔE -241 kJ/mol